Calculated reactions (gas phase, electronic energies; products apart; closed-shell steps only; ±0.03 eV)

reactant: O/C=C/C(=N/O)[CH2:3][NH:2][NH2:1]
product: O/C=C/C(=N/O)[CH:3]=[NH:2].[NH3:1]
bonds: broken N1-N2, C3-H4; formed N1-H4
barrier: 2.55 eV
reaction energy: -0.48 eV

reactant: O/[CH:2]=C/C(CN[NH2:1])=[N:3]/O
product: O[CH:2]1C=C([NH:3]O)CN[NH:1]1
bonds: broken N1-H4; formed N1-C2, N3-H4
barrier: 3.00 eV
reaction energy: -0.13 eV

reactant: NNCC(/C=C/[OH:1])=[N:2]\O
product: NNC/C(=C/C=[O:1])[NH:2]O
bonds: broken O1-H3; formed N2-H3
barrier: 3.16 eV
reaction energy: 0.05 eV

reactant: NNCC(=N\O)/[CH:1]=[CH:2]/[OH:3]
product: NNC/C(=N\O)[C:1]#[CH:2].[OH2:3]
bonds: broken C1-H4, C2-O3; formed O3-H4
barrier: 3.70 eV
reaction energy: 1.42 eV

reactant: NNCC(/C=[CH:1]/O)=N\[OH:2]
product: NNC/C(=C\[CH2:1]O)N=[O:2]
bonds: broken O2-H3; formed C1-H3
barrier: 4.31 eV
reaction energy: 0.98 eV